Loss of acetaldehyde: 6 computed examples (gas phase, electronic energies; products apart; closed-shell steps only)

(barrier, reaction energy; eV)
- C/C=C(/Cl)NOCC → CC=O.CCC(=N)Cl: 1.02 ± 0.03, -1.69 ± 0.02
- C=C(CC(C)O)OCC → C=C(C)OCC.CC=O: 1.77 ± 0.02, 0.59 ± 0.02
- CCOC/C(=C\O)OC(C)C → C=C(CO)OC(C)C.CC=O: 2.29 ± 0.02, 0.19 ± 0.02
- CC(C)OC(=O)CO → CC(=O)CO.CC=O: 4.04 ± 0.01, 1.10 ± 0.01
- CC(=O)OCC(C)OC(=O)C[SiH3] → CC(=O)OCC(=O)C[SiH3].CC=O: 4.11 ± 0.04, 1.19 ± 0.04
- CC(C)OC(=O)CC(C)(C)C → CC(=O)CC(C)(C)C.CC=O: 4.19 ± 0.02, 1.19 ± 0.02